[1,2] hydrogen shift, calculated barrier and reaction energy (electronic energies, gas phase; closed-shell steps only; from a machine-learned potential, ±0.03 eV)

(barrier, reaction energy; eV)
- CC(C)/C=C1/COC=N1 → CC(C)/C=C1/CO[C]N1: 3.21, +1.21
- Clc1[nH+][c-]co1 → Clc1ncco1: 1.88, -2.14
- O/C(CCl)=[O+]\CCF → OC([CH+]Cl)OCCF: 2.64, +2.48
- C[C@@H]1C[C@@]2(N)CN1CP2 → CC1CC2(N)[CH-][NH+]1CP2: 3.47, +2.23
- CCOC1=NNC1C → CCOC1N=[NH+][C-]1C: 2.53, +1.59
- CC1=CNNCC1OCF → CC1=C[N-][NH2+]CC1OCF: 2.56, +1.01